[2+2] cycloaddition, calculated (electronic energies, gas phase; relative to separate molecules; closed-shell steps only; from a machine-learned potential)

barrier in kcal/mol
- C=C(N)C(C)F.COC(F)=C=O → CO[C@@]1(F)C[C@](N)([C@H](C)F)C1=O: 38.8 ± 2.2
- C#CC#CC.N#CC=C=CN → C#CC1=C(C)/C(=C\C#N)C1N: 21.1 ± 0.9
- C/C=C/CF.C=C(S)CO → C[C@@H]1[C@@H](CF)C[C@]1(S)CO: 69.9 ± 0.7
- C=CC1(F)CN1.F/C(Cl)=C\S → F[C@@]1(Cl)[C@@H](S)C[C@@H]1[C@@]1(F)CN1: 70.1 ± 0.9
- CC(Cl)=C=O.O=C=C1NCN1 → C/C(Cl)=C1/OC2(NCN2)C1=O: 2.1 ± 0.8
- C=C=C(C)CC.CC(Cl)=C=O → C=C1[C@@](C)(Cl)C(=O)[C@@]1(C)CC: 21.4 ± 0.8
- CC1OC1=C=S.NCC(=S)Cl → C[C@@H]1O[C@@]12S[C@](Cl)(CN)C2=S: 24.5 ± 2.2